Substituent effects on [R]C=C[N+](=O)[O-] with bromide (substitution at oxygen), computed (gas phase, electronic energies; relative to the pair in contact; closed-shell steps only; lowest routes found; ±0.9 kcal/mol)

R = 4-fluorophenyl: O=[N+]([O-])/C=C/c1ccc(F)cc1.[Br-] → O=N/C=C/c1ccc(F)cc1.[O-]Br

barrier, kcal/mol
O=[N+]([O-])/C=C/c1ccc(F)cc1.[Br-] → O=N/C=C/c1ccc(F)cc1.[O-]Br: 68
CP(C)/C=C/[N+](=O)[O-].[Br-] → CP(C)/C=C/N=O.[O-]Br: 69
O=[N+]([O-])/C=C/OC(F)(F)F.[Br-] → O=N/C=C/OC(F)(F)F.[O-]Br: 60
Cc1ccc(/C=C/[N+](=O)[O-])cc1.[Br-] → Cc1ccc(/C=C/N=O)cc1.[O-]Br: 68
Nc1ccc(/C=C/[N+](=O)[O-])cc1.[Br-] → Nc1ccc(/C=C/N=O)cc1.[O-]Br: 73